Computed activation energies (gas phase, no zero-point energy; machine-learned potential, ±0.5 kcal/mol)

# CC(Cl)O[N+](=O)[O-]
1. CC=O.O=[N+]([O-])Cl; activation energy 37.4 kcal/mol
2. CC(=O)Cl.O=NO; activation energy 41.3 kcal/mol
3. CC=O.O=NOCl; activation energy 46.1 kcal/mol
4. C=CCl.O=[N+]([O-])O; activation energy 51.0 kcal/mol
5. C=CO[N+]([O-])(O)Cl; activation energy 92.0 kcal/mol